Calculated reactions (gas phase, no zero-point energy; relative to separate molecules; closed-shell steps only; machine-learned potential)

{
 "reactant": "C=P.NCC1=CC(=O)NC1=O",
 "reactions_kj_mol": [
  {
   "product": "CPC1C(=O)NC(=O)/C1=C\\N",
   "barrier": 60,
   "error": 3,
   "type": "addition"
  },
  {
   "product": "CPOC1=NC(=O)C=C1CN",
   "barrier": 99,
   "error": 3,
   "type": "addition"
  },
  {
   "product": "NCC1=CC(OCP)=NC1=O",
   "barrier": 153,
   "error": 3,
   "type": "addition"
  },
  {
   "product": "NCC1=CC(=O)N=C1OCP",
   "barrier": 155,
   "error": 3,
   "type": "addition"
  },
  {
   "product": "NCC12C=C(NC1=O)OPC2",
   "barrier": 168,
   "error": 3,
   "type": "[4+2] cycloaddition"
  },
  {
   "product": "NCC1=C2NC(=O)C1PCO2",
   "barrier": 189,
   "error": 3,
   "type": "[4+2] cycloaddition"
  }
 ]
}

---

{
 "reactant": "Nc1ccccc1.O=C1C=CC(=O)N1",
 "reactions_kj_mol": [
  {
   "product": "N[C@@]12C=C[C@@H](C=C1)[C@H]1C(=O)NC(=O)[C@H]12",
   "barrier": 89,
   "error": 4,
   "type": "[4+2] cycloaddition"
  },
  {
   "product": "NC1=C[C@H]2C=C[C@@H]1[C@@H]1C(=O)NC(=O)[C@H]21",
   "barrier": 103,
   "error": 4,
   "type": "[4+2] cycloaddition"
  },
  {
   "product": "N=C1C=CC=C[C@H]1[C@]1(O)C=CC(=O)N1",
   "barrier": 157,
   "error": 4,
   "type": "addition"
  },
  {
   "product": "N[C@@]12C=C[C@@H](C=C1)[C@]1(C=CC(=O)N1)O2",
   "barrier": 172,
   "error": 4,
   "type": "[4+2] cycloaddition"
  },
  {
   "product": "NC1(OC2=NC(=O)C=C2)C=CC=CC1",
   "barrier": 206,
   "error": 4,
   "type": "addition"
  }
 ]
}

---

{
 "reactant": "BO.O=C1C=CC(=O)N1",
 "reactions_kj_mol": [
  {
   "product": "O=C1CC(BO)C(=O)N1",
   "barrier": 72,
   "error": 3,
   "type": "addition"
  },
  {
   "product": "BOC1CC(=O)NC1=O",
   "barrier": 228,
   "error": 3,
   "type": "addition"
  },
  {
   "product": "O=C1CC=C(OBO)N1",
   "barrier": 255,
   "error": 3,
   "type": "addition"
  }
 ]
}

---

{
 "reactant": "C=P.N=C=NCC(=O)O",
 "reactions_kj_mol": [
  {
   "product": "CPOC(=O)CN=C=N",
   "barrier": 56,
   "error": 3,
   "type": "addition"
  },
  {
   "product": "CPN(C#N)CC(=O)O",
   "barrier": 56,
   "error": 3,
   "type": "addition"
  },
  {
   "product": "N=C(CP)/N=C\\C(=O)O",
   "barrier": 115,
   "error": 3,
   "type": "addition"
  },
  {
   "product": "CPO/C(O)=C/N=C=N",
   "barrier": 117,
   "error": 3,
   "type": "addition"
  },
  {
   "product": "N=C=NCC(=O)OCP",
   "barrier": 121,
   "error": 3,
   "type": "addition"
  },
  {
   "product": "CPN=C=NCC(=O)O",
   "barrier": 156,
   "error": 3,
   "type": "addition"
  }
 ]
}

---

{
 "reactant": "CC1=CON1.S=CC1=CC1",
 "reactions_kj_mol": [
  {
   "product": "CC1=NO[C@H]1[C@H]1C[C@@H]1C=S",
   "barrier": 35,
   "error": 3,
   "type": "addition"
  },
  {
   "product": "C/C(C=O)=[NH+]\\C1C/C1=C\\[S-]",
   "barrier": 48,
   "error": 3
  },
  {
   "product": "C=C1NOC1SCC1=CC1",
   "barrier": 90,
   "error": 3,
   "type": "addition"
  }
 ]
}

---

{
 "reactant": "N=C=NCC(F)F.O=CO",
 "reactions_kj_mol": [
  {
   "product": "N#CN(CC(F)F)C(O)O",
   "barrier": 128,
   "error": 3,
   "type": "addition"
  },
  {
   "product": "OC(O)N=C=NCC(F)F",
   "barrier": 173,
   "error": 3,
   "type": "addition"
  },
  {
   "product": "N=C(/N=C/C(F)F)C(O)O",
   "barrier": 229,
   "error": 3,
   "type": "addition"
  },
  {
   "product": "N=C(/N=C\\C(F)F)C(O)O",
   "barrier": 231,
   "error": 3,
   "type": "addition"
  },
  {
   "product": "N#CN(CC(F)F)OCO",
   "barrier": 324,
   "error": 3,
   "type": "addition"
  },
  {
   "product": "N=C=NCC(F)(F)C(O)O",
   "barrier": 351,
   "error": 3,
   "type": "addition"
  }
 ]
}

---

{
 "reactant": "CNOC1ONCNN1C",
 "reactions_kj_mol": [
  {
   "product": "C=N.CN1NCNOC1O",
   "barrier": 252,
   "error": 3
  },
  {
   "product": "C=NC(ONC)ONCN",
   "barrier": 318,
   "error": 3
  },
  {
   "product": "CNO[C@H]1O[C@H](N)NN1C",
   "barrier": 331,
   "error": 3
  }
 ]
}

---

{
 "reactant": "C=P.O=C1C=C(c2cccs2)C(=O)N1",
 "reactions_kj_mol": [
  {
   "product": "O=C1NC(=O)[C@H]2CP[C@H]3C=CSC3=C12",
   "barrier": 32,
   "error": 4,
   "type": "[4+2] cycloaddition"
  },
  {
   "product": "O=C1C=C(c2cccs2)C(OCP)=N1",
   "barrier": 158,
   "error": 4,
   "type": "addition"
  },
  {
   "product": "O=C1NC2=CC1(c1cccs1)PCO2",
   "barrier": 186,
   "error": 4,
   "type": "[4+2] cycloaddition"
  }
 ]
}

---

{
 "reactant": "C=CN(C)C.CCN=C=N",
 "reactions_kj_mol": [
  {
   "product": "CCN=C=NC(C)N(C)C",
   "barrier": 98,
   "error": 3,
   "type": "addition"
  },
  {
   "product": "CC/N=C1\\CC(N(C)C)N1",
   "barrier": 132,
   "error": 3,
   "type": "[2+2] cycloaddition"
  },
  {
   "product": "CCN=C=NCCN(C)C",
   "barrier": 273,
   "error": 3,
   "type": "addition"
  },
  {
   "product": "C=C(N/C=N/CC)N(C)C",
   "barrier": 284,
   "error": 3,
   "type": "addition"
  }
 ]
}

---

{
 "reactant": "NC(N)C(Cl)[SiH2]CO",
 "reactions_kj_mol": [
  {
   "product": "NC(N)C[SiH](Cl)CO",
   "barrier": 207,
   "error": 2
  },
  {
   "product": "N.N=CC(Cl)[SiH2]CO",
   "barrier": 243,
   "error": 2,
   "type": "loss of ammonia"
  },
  {
   "product": "NC(N)C(Cl)C[SiH2]O",
   "barrier": 263,
   "error": 2
  },
  {
   "product": "NC(N)C(Cl)[SiH-]C[OH2+]",
   "barrier": 266,
   "error": 2,
   "type": "[1,3] hydrogen shift"
  }
 ]
}

---

{
 "reactant": "C=[N+](C)[O-].N=C=NCC(N)=O",
 "reactions_kj_mol": [
  {
   "product": "CN(O)COC(=N)CN=C=N",
   "barrier": 27,
   "error": 3,
   "type": "addition"
  },
  {
   "product": "C=NO.CNC(=O)CN=C=N",
   "barrier": 303,
   "error": 3
  }
 ]
}

---

{
 "reactant": "[O+]#CCC1CO1",
 "reactions_kj_mol": [
  {
   "product": "C1C2C[O+]12.[C-]#[O+]",
   "barrier": 136,
   "error": 1,
   "type": "loss of carbon monoxide"
  },
  {
   "product": "[O+]#C/C=C/CO",
   "barrier": 140,
   "error": 1
  },
  {
   "product": "C=[O+]C1CC1=O",
   "barrier": 267,
   "error": 1
  },
  {
   "product": "CC(=O)CC#[O+]",
   "barrier": 267,
   "error": 8
  },
  {
   "product": "O=CCCC#[O+]",
   "barrier": 280,
   "error": 8
  },
  {
   "product": "[OH+]=C1C[C@H]2O[C@@H]12",
   "barrier": 378,
   "error": 1
  }
 ]
}